Calculated reactions, lowest barriers found (electronic energies, gas phase; relative to separate molecules; from a machine-learned potential)

{
  "reactant": "CC(C)P[SiH3].SC1(Cl)CO1",
  "reactions_kcal_mol": [
    {
      "product": "CC(C)[PH]([SiH3])(Cl)CC(=O)S",
      "barrier": 17.8,
      "reaction_energy": -30.6,
      "error": 0.7
    }
  ]
}

{
  "reactant": "C1=COC=CN=1.C=CC(C)=S",
  "reactions_kcal_mol": [
    {
      "product": "CC1=CCC2=NC=COC2S1",
      "barrier": 0.5,
      "reaction_energy": -85.1,
      "error": 0.8,
      "type": "[4+2] cycloaddition"
    },
    {
      "product": "C=C/C(C)=[S+]\\C1=COC=C[N-]1",
      "barrier": 0.6,
      "reaction_energy": -35.1,
      "error": 2.1,
      "type": "addition"
    },
    {
      "product": "C=CC(=C)SC1C=NC=CO1",
      "barrier": 11.2,
      "reaction_energy": -60.2,
      "error": 0.9,
      "type": "addition"
    },
    {
      "product": "CC(=S)[C@H]1C[C@H]2[CH-][N+]#C[C@@H]1O2",
      "barrier": 19.8,
      "reaction_energy": -21.8,
      "error": 0.9,
      "type": "cycloaddition"
    }
  ]
}

{
  "reactant": "C=CC(P)CS.N=C=CC(S)Br",
  "reactions_kcal_mol": [
    {
      "product": "C[C@H](C(=N)/C=C(\\S)Br)[C@@H](P)CS",
      "barrier": 39.9,
      "reaction_energy": -37.1,
      "error": 0.9,
      "type": "addition"
    },
    {
      "product": "N=C=C[C@H](Br)SCC[C@@H](P)CS",
      "barrier": 53.0,
      "reaction_energy": -23.8,
      "error": 0.8,
      "type": "addition"
    }
  ]
}